Loss of ketene: 5 computed examples (gas phase, no zero-point energy; products apart; closed-shell steps only; machine-learned potential, ±0.6 kcal/mol)

(reaction energy; kcal/mol)
CC(=O)[C@@]1(C)C(C)=C[C@H]1C → C=C=O.CC1=C(C)C(C)C1: 27
C#CO/C(=C/O)NC → C=C=O.CN=C=CO: -5
C#COC(C)C(=S)C=C → C=C=O.C=CC(=S)C=C: -17
CC(=O)C1(F)COC1=O → C=C=O.OC1=C(F)CO1: 65
C=C(O)C(=O)C1(C)CP1 → C=C=O.CC1(C=O)CP1: 22